Addition: 10 computed examples (gas phase, electronic energies; relative to separate molecules; closed-shell steps only)

(barrier, reaction energy; kcal/mol)
CC#CCS.O=[O+][O-] → CC#CC(S)OOO: 17 ± 2, -43 ± 1
[N-]=[N+]=NCCC(=O)O.[SiH4] → N=NN([SiH3])CCC(=O)O: 24 ± 1, -33 ± 1
Br.SCc1cccs1 → SCC1=CCC(Br)S1: 33 ± 1, 0 ± 1
CC(=O)CS.CS → CSC(C)(O)CS: 36 ± 1, -14 ± 1
CS.[N-]=[N+]=NCC1CCC1 → CS[N+](=[N-])NCC1CCC1: 43 ± 1, 13 ± 1
C/C=C(/Cl)CO.CC1(C#N)CP1 → C[C@@H](/N=C/[C@]1(C)CP1)/C(Cl)=C/O: 43 ± 1, -9 ± 1
CS.c1c[nH]cn1 → CSC1C=NCN1: 43 ± 1, 5 ± 1
C=CC=C.[SiH3]CS → C=CCCSC[SiH3]: 48 ± 1, -19 ± 1
CS(=O)(=O)CS.NN → CS(=O)(O)(CS)NN: 55 ± 1, 47 ± 1
C=C/C=C\OC.SCCCl → COC/C=C/CSCCCl: 59 ± 1, -17 ± 1